Easiest reactions found, calculated (gas phase, no zero-point energy; from a machine-learned potential, ±2 kJ/mol)

reaction, barrier, reaction energy (kJ/mol)
C/C=C1\ON[C@H]2C[C@@H]12>>C[C@H]1C(=O)[C@H]1CC=N,85,-89
C/C=C1\ON[C@H]2C[C@@H]12>>C=CC1=CC(C)NO1,330,-43
C/C=C1\ON[C@H]2C[C@@H]12>>C=CC1=CCCNO1,353,-43